Computed reactions, easiest found (electronic energies, gas phase; products apart)

reaction, barrier, reaction energy (kJ/mol)
CC1=COC(C)S1>>C/C=[S+]\C(C)=C/[O-]  153 ± 2  125 ± 2
CC1=COC(C)S1>>CC(=S)[C@@H]1O[C@H]1C  274 ± 2  75 ± 2
CC1=COC(C)S1>>C=COCC(C)=S  298 ± 2  77 ± 2
CC1=COC(C)S1>>C=CSC(C)C=O  306 ± 2  26 ± 2
CC#CC1(F)COC1=S>>C=C(F)C#CC.O=C=S  178 ± 9  -105 ± 3
CC#CC1(F)COC1=S>>C=C=C1[C@]2(F)CO[C@]12S  234 ± 3  173 ± 3
CC#CC1(F)COC1=S>>CC1=C=C(F)COC1=S  280 ± 3  28 ± 3
CC#CC1(F)COC1=S>>C=C=C=C1COC1=S.F  305 ± 3  74 ± 3
CC#CC1(F)COC1=S>>C=C=C=C(F)COC=S  332 ± 3  48 ± 3